Easiest reactions found, calculated (gas phase, no zero-point energy; relative to separate molecules; products apart, ions in contact; closed-shell steps only; machine-learned potential)

# C#CC(N)=C=C.C/N=C1\CNO1
→ C#CC(=N)C(=C)C1(NC)CNO1: Ea = 74 ± 4 kJ/mol   energy change -129 ± 4 kJ/mol

# CC#CSC1(F)CCS1
→ CC=C=S.FC1=CCS1: Ea = 208 ± 3 kJ/mol   energy change +73 ± 3 kJ/mol
→ CC#CSC1=CCS1.F: Ea = 250 ± 3 kJ/mol   energy change +66 ± 3 kJ/mol
→ CC#CS.FC1=CCS1: Ea = 256 ± 9 kJ/mol   energy change +121 ± 3 kJ/mol
→ CC#CC1(F)CCSS1: Ea = 278 ± 3 kJ/mol   energy change -68 ± 3 kJ/mol

# C=CC(=O)C(C)(C)C
→ C=C(C)C.CC=C=O: Ea = 286 ± 2 kJ/mol   energy change +115 ± 1 kJ/mol
→ C=C=C(O)C(C)(C)C: Ea = 299 ± 1 kJ/mol   energy change +101 ± 1 kJ/mol
→ CC(C)(C)C1(O)C=C1: Ea = 319 ± 1 kJ/mol   energy change +176 ± 1 kJ/mol
→ C=C(C)C.C=CC=O: Ea = 350 ± 2 kJ/mol   energy change +112 ± 1 kJ/mol
→ CC1(C)CCCC1=O: Ea = 395 ± 2 kJ/mol   energy change -76 ± 1 kJ/mol

# CC(C)C(=N)N(C)C
→ CC(C)C#N.CNC: Ea = 251 ± 2 kJ/mol   energy change +46 ± 2 kJ/mol
→ CC(C)=C(N)N(C)C: Ea = 269 ± 2 kJ/mol   energy change +51 ± 2 kJ/mol
→ CC(C)=C=N.CNC: Ea = 312 ± 2 kJ/mol   energy change +159 ± 2 kJ/mol
→ C=NC.CC(C)C=N: Ea = 384 ± 3 kJ/mol   energy change +112 ± 2 kJ/mol
→ CCC.CN(C)C#N: Ea = 440 ± 2 kJ/mol   energy change +71 ± 2 kJ/mol

# C[C@@H]1C(Br)=C(S)O[C@@H]1C
→ C[C@H](C(Br)=C=S)[C@@H](C)O: Ea = 184 ± 3 kJ/mol   energy change +67 ± 3 kJ/mol
→ C[C@H]1[C@@H](C)OC(=S)[C@@H]1Br: Ea = 223 ± 3 kJ/mol   energy change -50 ± 3 kJ/mol
→ CC/C(C)=C(/Br)C(=O)S: Ea = 243 ± 3 kJ/mol   energy change -27 ± 3 kJ/mol
→ C=C[C@H](C)[C@@H](Br)C(=O)S: Ea = 276 ± 3 kJ/mol   energy change -13 ± 3 kJ/mol

# CCCONCC
→ CC=N.CCCO: Ea = 245 ± 2 kJ/mol   energy change -88 ± 2 kJ/mol
→ C=C.CCCON: Ea = 316 ± 2 kJ/mol   energy change +99 ± 2 kJ/mol
→ CCCOCNC: Ea = 366 ± 2 kJ/mol   energy change -108 ± 2 kJ/mol

# C[C@@H]1N2CO[C@]1(O)NS2
→ CC1C(=O)NSN1CO: Ea = 169 ± 3 kJ/mol   energy change -46 ± 3 kJ/mol
→ CC1C(O)=NSN1CO: Ea = 186 ± 3 kJ/mol   energy change -42 ± 3 kJ/mol
→ CC1C(=O)OCN1SN: Ea = 188 ± 3 kJ/mol   energy change -82 ± 3 kJ/mol
→ C[C@@H]1N[C@H]2O[C@]1(O)NS2: Ea = 301 ± 3 kJ/mol   energy change -38 ± 3 kJ/mol
→ CCN1COC(=O)NS1: Ea = 355 ± 3 kJ/mol   energy change -66 ± 3 kJ/mol
→ C=CC1(O)NSNCO1: Ea = 355 ± 3 kJ/mol   energy change +11 ± 3 kJ/mol

# CC(Br)/C(F)=C/O
→ Br.C/C=C(\F)C=O: Ea = 169 ± 2 kJ/mol   energy change +45 ± 2 kJ/mol
→ C/C=C(/F)C(O)Br: Ea = 171 ± 2 kJ/mol   energy change +7 ± 2 kJ/mol
→ Br.C/C=C(/F)C=O: Ea = 175 ± 2 kJ/mol   energy change +55 ± 2 kJ/mol
→ Br.C=C/C(F)=C/O: Ea = 196 ± 2 kJ/mol   energy change +76 ± 2 kJ/mol
→ C[C@@H](Br)[C@H](F)[C]O: Ea = 272 ± 2 kJ/mol   energy change +180 ± 2 kJ/mol
→ CC(Br)=C=CO.F: Ea = 293 ± 2 kJ/mol   energy change +112 ± 2 kJ/mol

# C=CC(C)(CO)OC
→ C/C=C(\C)CO.C=O: Ea = 191 ± 2 kJ/mol   energy change +43 ± 1 kJ/mol
→ C/C=C(/C)CO.C=O: Ea = 191 ± 2 kJ/mol   energy change +47 ± 1 kJ/mol
→ C/C=C(\C)OC.C=O: Ea = 194 ± 1 kJ/mol   energy change +68 ± 1 kJ/mol
→ C=CC(=C)CO.CO: Ea = 271 ± 1 kJ/mol   energy change +71 ± 1 kJ/mol
→ CO[C@@]1(C)CO[C@H]1C: Ea = 290 ± 1 kJ/mol   energy change +27 ± 1 kJ/mol
→ COC1(C)CCOC1: Ea = 310 ± 1 kJ/mol   energy change -31 ± 1 kJ/mol
→ C=CCC(C)(O)OC: Ea = 403 ± 1 kJ/mol   energy change -43 ± 1 kJ/mol
→ C=CC(C)OC.C=O: Ea = 416 ± 1 kJ/mol   energy change +89 ± 1 kJ/mol

# N=C=CN=C=CCl
→ N#C/C=N\C=C\Cl: Ea = 133 ± 2 kJ/mol   energy change -154 ± 2 kJ/mol
→ N#C[CH-][N+]#CCCl: Ea = 135 ± 2 kJ/mol   energy change -53 ± 2 kJ/mol
→ N=C1C=N[C]C1Cl: Ea = 166 ± 2 kJ/mol   energy change +95 ± 9 kJ/mol

# C=C(NSC)C(Cl)CC
→ C=S.CCC(Cl)C(C)=N: Ea = 179 ± 3 kJ/mol   energy change +63 ± 3 kJ/mol
→ C=C(/C=C/C)NSC.Cl: Ea = 211 ± 3 kJ/mol   energy change +71 ± 3 kJ/mol
→ CCC(Cl)/C(C)=N\SC: Ea = 253 ± 3 kJ/mol   energy change -23 ± 3 kJ/mol
→ CC/C(=[NH+]\[S-])C(Cl)CC: Ea = 254 ± 3 kJ/mol   energy change -4 ± 3 kJ/mol
→ C=C=NSC.CCCCl: Ea = 453 ± 3 kJ/mol   energy change +129 ± 3 kJ/mol

# CPCC[C@@H](NN)[C@H](N)Br
→ CPCCC(C=[NH2+])NN.[Br-]: Ea = 126 ± 3 kJ/mol   energy change +57 ± 3 kJ/mol
→ C=C[C@@H](NN)[C@H](N)Br.CP: Ea = 331 ± 3 kJ/mol   energy change +129 ± 3 kJ/mol
→ C=PC.C[C@@H](NN)[C@H](N)Br: Ea = 380 ± 9 kJ/mol   energy change +106 ± 3 kJ/mol